Easiest reactions found, calculated (electronic energies, gas phase; relative to separate molecules; products apart, ions in contact; ±0.6 kcal/mol)

reaction, barrier, reaction energy (kcal/mol)
COCS(=O)(=O)Cl.[SiH4] -> COC[SH](=O)(Cl)O[SiH3] | 44.0 | 10.1
COCS(=O)(=O)Cl.[SiH4] -> COC[SH](=O)=O.[SiH3]Cl | 53.8 | -24.7
COCS(=O)(=O)Cl.[SiH4] -> C.O=S(=O)(Cl)CO[SiH3] | 69.2 | -39.5
COCS(=O)(=O)Cl.[SiH4] -> COCS(=O)O.[SiH3]Cl | 77.8 | -29.0
O=S(=O)(Cl)Cc1ccncc1.[SiH4] -> O=S(=O)(Cl)CC1=CCN=CC1[SiH3] | 42.0 | 0.2
O=S(=O)(Cl)Cc1ccncc1.[SiH4] -> O=S(=O)(Cl)CC1=CC([SiH3])N=CC1 | 43.8 | 1.0
O=S(=O)(Cl)Cc1ccncc1.[SiH4] -> O=[SH](Cl)(Cc1ccncc1)O[SiH3] | 44.1 | 14.9
O=S(=O)(Cl)Cc1ccncc1.[SiH4] -> O=S(=O)(Cl)CC1C=CN([SiH3])C=C1 | 54.0 | -12.5
O=S(=O)(Cl)Cc1ccncc1.[SiH4] -> O=S(O)Cc1ccncc1.[SiH3]Cl | 78.0 | -30.0
CC(C)CS(=O)(=O)Cl.[SiH4] -> CC(C)C[SH](=O)(Cl)O[SiH3] | 43.3 | 16.6
CC(C)CS(=O)(=O)Cl.[SiH4] -> CC(C)C[SH](=O)=O.[SiH3]Cl | 59.7 | -24.3
CC(C)CS(=O)(=O)Cl.[SiH4] -> CC(C)CS(=O)O.[SiH3]Cl | 80.0 | -28.4
CN(C)C.CS(=O)CS(=O)(=O)Cl -> CS(=O)C=S(=O)([O-])Cl.C[NH+](C)C | 0.2 | -7.2